Isomers, calculated energies in kJ/mol (gas phase, no zero-point energy; best shapes found; from a machine-learned potential, ±3 kJ/mol)

isomer,energy
C=C1N=C(C)C(=C=S)C1C,0
CC=C=C/N=C(/C)C=C=S,160
C/C=C1\CN1C(C)=C=C=S,239

isomer,energy
COP(=O)([O-])OCC#N,0
N#CCOP1([O-])(O)CO1,226
C=C=NOP(=O)([O-])OC,276

isomer,energy
C=COB(O)COCC,0
CCOCB(O)/C=C\O,75
CCOCB(O)CC=O,80
COCCB(O)CC=O,84
CCO[C@H]1B(O)C[C@@H]1O,155

isomer,energy
N=C1C[C@H](N)C[C@H]1CN,0
NCC1=C(N)CC(N)C1,4
NCC1=C[C@H](N)C[C@@H]1N,27
CC(=N)C(/C=C/N)CN,51
C=C(N)C(CN)CC=N,65
C=C(N)C(/C=C/N)CN,71

isomer,energy
C=CC(C)N(C)C#N,0
CN(C#N)C1(C)CC1,18
CN1C(=N)CC12CC2,60
CN1[C]N[C@H]2C[C@]21C,93
CN1[C]NCC12CC2,107
CN1N=C1C1(C)CC1,215

isomer,energy
O=C[C@H]1C[C@](P)(Br)C1=O,0
O=C1C(CO)=CC1(P)Br,49
O=CC1(CC(=P)Br)CO1,95
O=C1[C@]2(CO2)C[C@]1(P)Br,101
O[C@@]12P[C@]1(Br)C[C@@]21CO1,154